CC(=N)S(C)=O with 6 partners: lowest computed barriers found (gas phase, electronic energies; relative to separate molecules; products apart, ions in contact; from a machine-learned potential, ±2 kJ/mol)

- hydrazine → CS(=O)C(C)(N)NN (barrier 161 kJ/mol, reaction energy -76 kJ/mol)
- hydrogen bromide → CC(=N)[S+](C)O.[Br-] (barrier -6 kJ/mol, reaction energy -8 kJ/mol)
- 1,3-butadiene → CS(=O)C1(C)CC=CCN1 (barrier 114 kJ/mol, reaction energy -128 kJ/mol)
- methanol → COC(C)=N.CSO (barrier 127 kJ/mol, reaction energy -44 kJ/mol)
- water → CC(=N)O.CSO (barrier 158 kJ/mol, reaction energy -29 kJ/mol)
- hydrogen sulfide → CS(=O)C(C)(N)S (barrier 146 kJ/mol, reaction energy -61 kJ/mol)